Computed reactions, easiest found (gas phase, electronic energies)

# C=C1CC(=C=C2SC2O)S1
1. C=C1CC(=C=C(S)C=O)S1; barrier 88 ± 3 kJ/mol   ΔE -74 ± 3 kJ/mol
2. C=C1C/C(=C/C(=S)C=O)S1; barrier 97 ± 9 kJ/mol   ΔE -159 ± 3 kJ/mol
3. C=C1C/C(=C\C(=S)C=O)S1; barrier 100 ± 9 kJ/mol   ΔE -146 ± 3 kJ/mol
4. C=C1CC(=C=[C-]/[S+]=C\O)S1; barrier 168 ± 3 kJ/mol   ΔE 141 ± 9 kJ/mol
5. C=C1CC(=C=[C-]/[S+]=C/O)S1; barrier 169 ± 3 kJ/mol   ΔE 165 ± 9 kJ/mol
6. C=C1C=C(C#CC(O)S)S1; barrier 184 ± 3 kJ/mol   ΔE 2 ± 3 kJ/mol
7. C=C1CC(C#CSC=O)S1; barrier 196 ± 3 kJ/mol   ΔE -53 ± 3 kJ/mol